Easiest reactions found, calculated (electronic energies, gas phase; reactants and products apart; closed-shell steps only; ±0.6 kcal/mol)

Start: C[C@@H](C=O)[C@](C)(F)CCl
- C/C(=C/Cl)C(C)C=O.F: barrier 59 kcal/mol; energy change 14 kcal/mol  (loss of hydrogen fluoride)
- C=C(CCl)C(C)C=O.F: barrier 59 kcal/mol; energy change 17 kcal/mol  (loss of hydrogen fluoride)
- C/C(C=O)=C(/C)CCl.F: barrier 65 kcal/mol; energy change 13 kcal/mol  (loss of hydrogen fluoride)
- C/C=C\O.C=C(F)CCl: barrier 66 kcal/mol; energy change 36 kcal/mol
- C/C(=C\O)C(C)(F)CCl: barrier 74 kcal/mol; energy change 8 kcal/mol  ([1,3] hydrogen shift)

* * *

Start: C/C(=C\C(C)C)OCO
- C=O.CC(=O)CC(C)C: barrier 33 kcal/mol; energy change 3 kcal/mol  (loss of formaldehyde)
- C/C(O)=C\C(C)C.C=O: barrier 48 kcal/mol; energy change 14 kcal/mol  (loss of formaldehyde)
- CC(C)[C@@H]1OCO[C@H]1C: barrier 73 kcal/mol; energy change -8 kcal/mol
- CC#CC(C)C.OCO: barrier 82 kcal/mol; energy change 27 kcal/mol

* * *

Start: CCN(O)C(C)(N)O
- CCN([O-])C(C)=[NH2+].O: barrier 28 kcal/mol; energy change 9 kcal/mol  (loss of water)
- CCN(O)C(C)=O.N: barrier 42 kcal/mol; energy change -2 kcal/mol  (loss of ammonia)
- CCN(O)C(C)=N.O: barrier 45 kcal/mol; energy change 8 kcal/mol  (loss of water)
- C/C=N/C(C)(N)O.O: barrier 58 kcal/mol; energy change -26 kcal/mol  (loss of water)
- C/C=N\C(C)(N)O.O: barrier 68 kcal/mol; energy change -21 kcal/mol  (loss of water)

* * *

Start: CCNOC1C=C=CCC1
- CC=N.OC1C=C=CCC1: barrier 60 kcal/mol; energy change -21 kcal/mol
- CNCOC1C=C=CCC1: barrier 88 kcal/mol; energy change -27 kcal/mol

* * *

Start: FC1(Br)NCCO1
- Br.FC1=NCCO1: barrier 16 kcal/mol; energy change 11 kcal/mol  (loss of hydrogen bromide)
- BrC1=NCCO1.F: barrier 42 kcal/mol; energy change 11 kcal/mol  (loss of hydrogen fluoride)
- O=C(F)NCCBr: barrier 47 kcal/mol; energy change -24 kcal/mol
- O=C(Br)NCCF: barrier 72 kcal/mol; energy change -14 kcal/mol
- OCC/N=C(/F)Br: barrier 74 kcal/mol; energy change 11 kcal/mol
- OCC/N=C(\F)Br: barrier 76 kcal/mol; energy change 13 kcal/mol

* * *

Start: C[C@@H](O)O[C@@H](C=S)C(C)(C)C
- C[C@H]1O[C@@H](S)[C@@H](C(C)(C)C)O1: barrier 30 kcal/mol; energy change -7 kcal/mol
- CC(C)(C)C(O)C=S.CC=O: barrier 48 kcal/mol; energy change 11 kcal/mol  (loss of acetaldehyde)
- C=C(C)C.CC(O)O/C=C\S: barrier 48 kcal/mol; energy change 22 kcal/mol
- CC(O)O/C(=C/S)C(C)(C)C: barrier 61 kcal/mol; energy change 2 kcal/mol  ([1,3] hydrogen shift)
- C=COC(C=S)C(C)(C)C.O: barrier 70 kcal/mol; energy change 20 kcal/mol  (loss of water)

* * *

Start: CC[C@@H]1CC[C@@H](O)CN1C
- CCC1CC[C-](O)C[NH+]1C: barrier 77 kcal/mol; energy change 73 kcal/mol  (hydrogen shift)
- CCC(CCC=O)N(C)C: barrier 94 kcal/mol; energy change 15 kcal/mol

* * *

Start: CC[Si](C)(S)Br.C[C@@H]1C[Si@@H]1Cl
- CCC[Si@H](Cl)S[Si@](C)(Br)CC: barrier 19 kcal/mol; energy change -62 kcal/mol
- CC[Si@@](C)(Br)S[Si@H](Cl)C(C)C: barrier 24 kcal/mol; energy change -62 kcal/mol
- CCC[Si@H](Cl)C[Si@](S)(Br)CC: barrier 54 kcal/mol; energy change -47 kcal/mol
- CC[Si@@](S)(Br)C[Si@H](Cl)C(C)C: barrier 54 kcal/mol; energy change -47 kcal/mol
- CC(C)[Si@@H](Cl)[C@H](C)[Si@@](C)(S)Br: barrier 56 kcal/mol; energy change -45 kcal/mol
- CCC[Si@H](Cl)CC[Si@@](C)(S)Br: barrier 59 kcal/mol; energy change -43 kcal/mol
- CC[Si@@](S)(Br)C[Si@]1(Cl)C[C@H]1C.[H][H]: barrier 74 kcal/mol; energy change 0 kcal/mol